Computed reactions, easiest found (gas phase, no zero-point energy; reactants and products apart; closed-shell steps only)

# C1O[C@H]2OC[C@@H]12
1. C=CCOC=O; reaction energy -35.6 ± 0.2 kcal/mol   Ea = 39.5 ± 0.3 kcal/mol
2. C1=COC1.C=O; reaction energy 20.9 ± 0.2 kcal/mol   Ea = 54.7 ± 0.3 kcal/mol  (retro-[2+2] cycloaddition)

# C=NCC(N)CF
1. C=NC.N=CCF; reaction energy 23.1 ± 0.5 kcal/mol   Ea = 54.2 ± 0.5 kcal/mol
2. FCC1CNCN1; reaction energy -7.2 ± 0.5 kcal/mol   Ea = 58.4 ± 0.5 kcal/mol
3. C=NCC(=C)N.F; reaction energy 7.0 ± 0.5 kcal/mol   Ea = 65.1 ± 0.5 kcal/mol  (loss of hydrogen fluoride)
4. C=NCC=N.CF; reaction energy 23.5 ± 0.5 kcal/mol   Ea = 87.5 ± 2.1 kcal/mol  (loss of fluoromethane)

# CC1CP1O
1. C=CCPO; reaction energy 2.8 ± 0.3 kcal/mol   Ea = 48.9 ± 0.4 kcal/mol
2. CC(C)P=O; reaction energy -4.1 ± 0.3 kcal/mol   Ea = 57.4 ± 0.4 kcal/mol
3. CC1C=P1.O; reaction energy 42.7 ± 0.3 kcal/mol   Ea = 70.2 ± 0.3 kcal/mol  (loss of water)

# COC1(S)CN1.NC1=C2CC12S
1. CO[C@@]1(S[C@@H]2CC(S)=C2N)CN1; reaction energy -69.4 ± 0.9 kcal/mol   Ea = 26.9 ± 0.9 kcal/mol

# CCCC(=O)C(C)CC
1. C/C=C(/O)CCC.C=C; reaction energy 38.2 ± 0.4 kcal/mol   Ea = 62.9 ± 0.4 kcal/mol  (loss of ethylene)
2. C=C.C=C(O)C(C)CC; reaction energy 36.9 ± 0.4 kcal/mol   Ea = 64.8 ± 0.4 kcal/mol  (loss of ethylene)
3. CC/C=C(\O)C(C)CC; reaction energy 11.7 ± 0.4 kcal/mol   Ea = 74.0 ± 0.4 kcal/mol  ([1,3] hydrogen shift)
4. C=CC.CCC(C)C=O; reaction energy 30.1 ± 0.4 kcal/mol   Ea = 81.7 ± 0.4 kcal/mol  (loss of propene)

# O=C(O)N1COCCN1
1. O/C1=N\NCCOCO1; reaction energy 38.4 ± 0.6 kcal/mol   Ea = 73.8 ± 0.7 kcal/mol  ([1,3] shift of a group)
2. O.O=C1N2CCOCN12; reaction energy 54.8 ± 0.7 kcal/mol   Ea = 81.9 ± 0.6 kcal/mol  (loss of water)
3. N=CCOCN=C(O)O; reaction energy 5.8 ± 0.6 kcal/mol   Ea = 83.5 ± 0.7 kcal/mol
4. C=CNN(CO)C(=O)O; reaction energy 8.2 ± 0.6 kcal/mol   Ea = 88.5 ± 0.6 kcal/mol

# NC(=O)C1CC12C=CC(=[NH2+])C=C2
1. NC1=CC2(C=CC(=[NH2+])C=C2)CO1; reaction energy 17.5 ± 0.9 kcal/mol   Ea = 71.5 ± 0.9 kcal/mol  ([1,3] shift of a group)

# C=CCSCOOC(C)=O
1. C=CCSOCOC(C)=O; reaction energy -43.4 ± 0.7 kcal/mol   Ea = 30.4 ± 0.8 kcal/mol
2. C=CCSC=O.CC(=O)O; reaction energy -61.3 ± 0.7 kcal/mol   Ea = 37.3 ± 0.7 kcal/mol  (loss of acetic acid)
3. C=CC.CC(=O)OOC=S; reaction energy 14.2 ± 0.7 kcal/mol   Ea = 42.2 ± 0.7 kcal/mol  (loss of propene)

# C=N/N=C(\C)S.S=C1OC=C1Cl
1. CC(=[SH+])/N=N/CC1OC([S-])=C1Cl; reaction energy 5.2 ± 2.2 kcal/mol   Ea = 15.7 ± 0.9 kcal/mol  (addition)
2. CC(=[SH+])/N=N/CC1([S-])OC=C1Cl; reaction energy 22.2 ± 2.2 kcal/mol   Ea = 24.9 ± 2.2 kcal/mol  (addition)
3. C=NN(C(=C)S)[C@@H]1OC(=S)[C@H]1Cl; reaction energy -28.6 ± 0.8 kcal/mol   Ea = 26.9 ± 0.9 kcal/mol  (addition)
4. C=NN(C(=C)S)C1(S)OC=C1Cl; reaction energy 0.8 ± 0.8 kcal/mol   Ea = 27.9 ± 0.8 kcal/mol  (addition)

# NC(=S)[C@@H]1NCCC[C@@H]1S
1. N=C(S)[C@@H]1NCCC[C@@H]1S; reaction energy 13.2 ± 0.7 kcal/mol   Ea = 41.0 ± 0.7 kcal/mol  ([1,3] hydrogen shift)
2. N/C(S)=C1\NCCCC1S; reaction energy 15.1 ± 0.7 kcal/mol   Ea = 61.3 ± 0.7 kcal/mol  ([1,3] hydrogen shift)

# CC(S)(Cl)C=N.S=NC#CCCl
1. C[C@@](S)(Cl)[C@H]1NSN=C=C1CCl; reaction energy -39.8 ± 2.2 kcal/mol   Ea = 0.5 ± 2.2 kcal/mol  ([4+2] cycloaddition)
2. CC(S)(Cl)/C=[NH+]\C(=C=N[S-])CCl; reaction energy -32.3 ± 2.2 kcal/mol   Ea = 4.6 ± 2.2 kcal/mol  (addition)
3. CC(S)(Cl)C(=N)C(=C=NS)CCl; reaction energy -53.4 ± 2.2 kcal/mol   Ea = 33.2 ± 2.2 kcal/mol  (addition)

# C=C[C@@H](S)[C@H](O)F
1. C/C=C/S.O=CF; reaction energy 7.7 ± 0.5 kcal/mol   Ea = 42.6 ± 0.5 kcal/mol
2. C=CC(S)C=O.F; reaction energy 12.8 ± 0.5 kcal/mol   Ea = 45.2 ± 0.5 kcal/mol  (loss of hydrogen fluoride)
3. C/C=C\S.O=CF; reaction energy 7.2 ± 0.5 kcal/mol   Ea = 47.6 ± 0.5 kcal/mol
4. C[C@@H]1S[C@H]1[C@H](O)F; reaction energy -7.8 ± 0.5 kcal/mol   Ea = 54.8 ± 0.5 kcal/mol
5. C=C/C(S)=C\F.O; reaction energy 18.7 ± 0.5 kcal/mol   Ea = 75.2 ± 0.5 kcal/mol  (loss of water)
6. F[C@H]1OCC[C@H]1S; reaction energy -8.8 ± 0.5 kcal/mol   Ea = 81.5 ± 0.5 kcal/mol